Loss of methanol, calculated (gas phase, no zero-point energy; products apart; closed-shell steps only; ±0.6 kcal/mol)

barrier, reaction energy in kcal/mol
- COC(F)(S)C#CO → CO.OC#CC(F)=S: 39.6, 10.8
- CCOC(N)(O)OC → CCOC(=N)O.CO: 48.2, 10.1
- C=C(CF)C(N)OC → C=C(C=N)CF.CO: 56.0, 12.6
- CO[C@H](C(C)C)[C@H](C)N → CC(C)=CC(C)N.CO: 70.4, 14.2
- CO[C@H](S)[C@H](C)O → C/C(O)=C/S.CO: 73.3, 10.2
- COCC1(Br)CC1 → BrCC1=CC1.CO: 87.7, 40.9